[3,3] sigmatropic shift, calculated (gas phase, electronic energies)

barrier, reaction energy in kcal/mol
- C=COCC(=C)N(C)C → C=C(CCC=O)N(C)C: 35.2 ± 0.6, -18.1 ± 0.6
- C=C(CN)CO/C=C\O → C=C(CN)CC(O)C=O: 36.5 ± 0.7, -19.4 ± 0.6
- C=CCO/C=C/C1CO1 → C=CC[C@H](C=O)[C@@H]1CO1: 31.2 ± 0.4, -16.8 ± 0.4
- C=CCO/C=C/c1ccc(C#N)cc1 → C=CCC(C=O)c1ccc(C#N)cc1: 34.2 ± 1.0, -14.2 ± 1.0
- C=C(CN)CO/C=C/CC(=O)O → C=C(CN)CC(C=O)CC(=O)O: 35.0 ± 0.8, -17.7 ± 0.8
- C=C(CO/C=C/C(=O)O)P(C)C → C=C(CC(C=O)C(=O)O)P(C)C: 32.0 ± 0.9, -11.0 ± 0.8